Calculated relative energies of isomers, kcal/mol (gas phase, electronic energies; best shapes found)

| isomer | energy |
|---|---|
| COC1=CC1/C=N/Br | 0.0 |
| CO[C]/C=C\C=N\Br | 6.2 ± 0.6 |
| CO[C]/C=C/C=N/Br | 8.5 ± 0.6 |
| COC1=CC/1=C/NBr | 11.8 ± 0.6 |

| isomer | energy |
|---|---|
| CC1=NC=CB1 | 0.0 |
| CC1=[BH-]C=C=[NH+]1 | 40.2 ± 2.0 |
| CC1=BC[C]N1 | 67.0 ± 2.0 |

| isomer | energy |
|---|---|
| CC(C)=C(F)C1=NCC=C1 | 0.0 |
| CC(C)=C(F)C1=NC=CC1 | 0.5 ± 0.7 |
| C=C(C)/C(F)=C1\CC2CN12 | 48.1 ± 0.7 |
| CC(C)=C(F)C1=CC2CN12 | 52.7 ± 0.7 |

| isomer | energy |
|---|---|
| C=CN1[C@@H](OC)OCO[C@@H]1C | 0.0 |
| C=COCOC(/N=C/C)OC | 14.0 ± 0.8 |
| C=CN([C]OC)C(C)OCO | 30.6 ± 0.8 |

| isomer | energy |
|---|---|
| CCCC(CN)C(=O)CC | 0.0 |
| CCC/C(CN)=C(/O)CC | 7.3 ± 0.7 |
| CCC/C(CC)=C(/O)CN | 9.2 ± 0.7 |

| isomer | energy |
|---|---|
| CC/C(=N/O)C(C)CC | 0.0 |
| CC/C(=[NH+]/[O-])C(C)CC | 9.3 ± 0.6 |
| CC[C@@H](C)[C@@H](CC)N=O | 17.2 ± 0.6 |